Calculated reactions and barriers (electronic energies, gas phase; relative to separate molecules; products apart, ions in contact; machine-learned potential)

reactant: CCC1([SiH3:1])CCC[C:2]1=[C:3]=O
product: CC[C@]12CCC[C@@:2]1([CH:3]=O)[SiH2:1]2
bonds: broken Si1–H4; formed Si1–C2, C3–H4
reaction energy: 1.5 ± 0.7 kcal/mol
barrier: 33.4 ± 0.7 kcal/mol

reactant: CCC1([SiH3:1])CCC[C:2]1=C=O
product: CC[C@]1([SiH2-:1])CCC[C@@H:2]1C#[O+]
bonds: broken Si1–H3; formed C2–H3
reaction energy: 47.3 ± 2.1 kcal/mol
barrier: 57.8 ± 0.7 kcal/mol

reactant: CC[C:1]1([SiH3:2])CCC[C:3]1=C=O
product: CC[CH:1]1CCC[C:3](=C=O)[SiH2:2]1
bonds: broken C1–C3, Si2–H4; formed C1–H4, Si2–C3
reaction energy: -19.0 ± 0.7 kcal/mol
barrier: 72.2 ± 0.7 kcal/mol

reactant: CC[C:1]1([SiH3:2])CCC[C:3]1=C=[O:4]
product: CC[C:1](CCC[C:3]#C[OH:4])=[SiH2:2]
bonds: broken C1–C3, Si2–H5; formed O4–H5
reaction energy: 63.7 ± 0.7 kcal/mol
barrier: 79.7 ± 0.7 kcal/mol

reactant: C[CH2:1][C:2]1([SiH3])CCC[C:3]1=C=O
product: C/[CH:1]=[C:2](\[SiH3])CCC[CH:3]=C=O
bonds: broken C1–H4, C2–C3; formed C3–H4
reaction energy: 14.6 ± 0.7 kcal/mol
barrier: 81.3 ± 0.7 kcal/mol

---

reactant: CO[NH:1][C@H:2]1[C@H](C)[O:3]1
product: CO/[N:1]=[CH:2]/C(C)[OH:3]
bonds: broken N1–H4, C2–O3; formed O3–H4
reaction energy: -21.8 ± 0.5 kcal/mol
barrier: 36.0 ± 0.5 kcal/mol

reactant: CO[NH:1][C@@H:2]1[C@@H](C)[O:3]1
product: CO/[N:1]=[CH:2]\C(C)[OH:3]
bonds: broken N1–H4, C2–O3; formed O3–H4
reaction energy: -21.5 ± 0.5 kcal/mol
barrier: 55.9 ± 0.5 kcal/mol

reactant: CON[C@H:1]1[O:2][C@@H:3]1C
product: CON[CH:1].C[CH:3]=[O:2]
bonds: broken C1–O2, C1–C3
reaction energy: 36.7 ± 0.5 kcal/mol
barrier: 60.0 ± 0.5 kcal/mol

reactant: CON[C@@H]1[O:1][C@H:2]1[CH3:3]
product: CONC([OH:1])[CH:2]=[CH2:3]
bonds: broken O1–C2, C3–H4; formed O1–H4
reaction energy: -10.3 ± 0.5 kcal/mol
barrier: 62.5 ± 0.5 kcal/mol

---

reactant: C/C(=C/[OH:1])[CH:2](C)[PH2:3]
product: C/C(C=[O:1])=[CH:2]\C.[PH3:3]
bonds: broken O1–H4, C2–P3; formed P3–H4
reaction energy: 10.3 ± 0.5 kcal/mol
barrier: 45.2 ± 0.5 kcal/mol

reactant: C/C(=C/[OH:1])[CH:2](C)P
product: C/C(C=[O:1])=[C:2](\C)P.[H:3][H:4]
bonds: broken O1–H3, C2–H4; formed H3–H4
reaction energy: 24.1 ± 0.5 kcal/mol
barrier: 63.0 ± 0.5 kcal/mol

reactant: CC(P)/[C:1](C)=C\[OH:2]
product: C[C@H](P)[C@@H:1](C)C=[O:2]
bonds: broken O2–H3; formed C1–H3
reaction energy: -5.8 ± 0.5 kcal/mol
barrier: 66.6 ± 0.5 kcal/mol

reactant: C/C(=C/[OH:1])[CH:2](P)[CH3:3]
product: C/C(C=[O:1])=[CH:2]\P.[CH4:3]
bonds: broken O1–H4, C2–C3; formed C3–H4
reaction energy: 7.3 ± 0.5 kcal/mol
barrier: 66.7 ± 0.5 kcal/mol

reactant: C/C(=C/[OH:1])[CH:2](P)[CH3:3]
product: C/C(C=[O:1])=[CH:2]/P.[CH4:3]
bonds: broken O1–H4, C2–C3; formed C3–H4
reaction energy: 9.7 ± 0.5 kcal/mol
barrier: 69.3 ± 0.5 kcal/mol

---

reactant: CC(F)(Cl)[N:2]=[CH2:1].CS[C:3](C#N)=[O:4]
product: CS[C@:3]1(C#N)[N:2]([C@](C)(F)Cl)[CH2:1][O:4]1
bonds: formed C1–O4, N2–C3
reaction energy: 8.4 ± 0.8 kcal/mol
barrier: 49.0 ± 0.8 kcal/mol

reactant: CC(F)(Cl)N=[CH2:1].CSC(C#[N:2])=[O:3]
product: CSC(=C=[N:2]/[CH:1]=N/C(C)(F)Cl)[OH:3]
bonds: broken C1–H4; formed C1–N2, H4–O3
reaction energy: 18.3 ± 0.8 kcal/mol
barrier: 73.0 ± 0.8 kcal/mol

reactant: CC(F)(Cl)N=[CH2:1].CSC(C#[N:2])=[O:3]
product: CSC(=C=[NH:2])[O:3]/[CH:1]=N/C(C)(F)Cl
bonds: broken C1–H4; formed C1–O3, H4–N2
reaction energy: 14.8 ± 0.8 kcal/mol
barrier: 83.5 ± 0.8 kcal/mol

---

reactant: CC[C@]1(C)C[C@]1(C)N[CH2:1][Br:2]
product: CC[C@]1(C)C[C@]1(C)[NH+]=[CH2:1].[Br-:2]
bonds: broken C1–Br2
reaction energy: 5.6 ± 0.7 kcal/mol
barrier: 18.6 ± 0.7 kcal/mol

reactant: CC[C@]1(C)C[C@]1(C)[NH:1][CH2:2]Br
product: CC[C@]1(C)C[C@]1(C)[NH2+:1][CH-:2]Br
bonds: broken C2–H3; formed N1–H3
reaction energy: 57.3 ± 0.7 kcal/mol
barrier: 83.3 ± 0.7 kcal/mol

reactant: CC[C@]1(C)C[C@:1]1([CH3:2])[NH:3]CBr
product: CCC1(C)C/[C:1]1=[N:3]\CBr.[CH4:2]
bonds: broken C1–C2, N3–H4; formed C2–H4
reaction energy: 29.1 ± 0.7 kcal/mol
barrier: 108.1 ± 0.7 kcal/mol

---

reactant: C1C[PH:2]C1=[CH2:1].N#CO[C:3]1=[N:4]C1
product: N#CO[CH:3]1C[N:4]1[CH2:1]C1=[P:2]CC1
bonds: broken P2–H5; formed C1–N4, H5–C3
reaction energy: -34.1 ± 0.8 kcal/mol
barrier: 20.6 ± 0.8 kcal/mol

reactant: C1N=C1O[C:3]#[N:2].C=C1CC[PH:1]1
product: C=C1CC[P:1]1[C:3](OC1=NC1)=[NH:2]
bonds: broken P1–H4; formed P1–C3, H4–N2
reaction energy: -35.1 ± 0.8 kcal/mol
barrier: 31.4 ± 0.8 kcal/mol

reactant: C1C[C:2](=[CH2:1])P1.N#COC1=[N:3][CH2:4]1
product: N#COC1=[CH:4][N:3]1[C:2]1([CH3:1])CCP1
bonds: broken C4–H5; formed C1–H5, C2–N3
reaction energy: 12.8 ± 0.8 kcal/mol
barrier: 39.9 ± 0.8 kcal/mol

---

reactant: Br[C@@H]1C[C@H]1O[C@H:2](C#[CH:1])[CH2:3][SH:4]
product: Br[C@@H]1C[C@H]1O[CH:2]=C=[CH2:1].[CH2:3]=[S:4]
bonds: broken C2–C3, S4–H5; formed C1–H5
reaction energy: 26.9 ± 0.7 kcal/mol
barrier: 46.7 ± 0.7 kcal/mol

reactant: SC[C@@H:2](C#[CH:1])[O:3][C@@H:4]1C[C@H:5]1Br
product: SC[CH:2]=C=[CH:1][CH:5](Br)C[CH:4]=[O:3]
bonds: broken C2–O3, C4–C5; formed C1–C5
reaction energy: -29.8 ± 0.7 kcal/mol
barrier: 51.0 ± 0.8 kcal/mol

reactant: C#C[C@@H:1](O[C@@H]1C[C@H]1Br)[CH2:2][SH:3]
product: C#C[C:1](O[C@@H]1C[C@H]1Br)=[CH2:2].[SH2:3]
bonds: broken C1–H4, C2–S3; formed S3–H4
reaction energy: 16.1 ± 0.7 kcal/mol
barrier: 76.6 ± 0.7 kcal/mol

---

reactant: C/[CH:1]=[N:2]\C1NO1.F[C:3](Cl)=C1N[NH:4]1
product: C[C@H:1]([NH:2][C@H]1NO1)[C@@:3](F)(Cl)C1=[N:4]N1
bonds: broken N4–H5; formed C1–C3, N2–H5
reaction energy: -30.6 ± 0.8 kcal/mol
barrier: 16.9 ± 0.8 kcal/mol

reactant: C(/[CH3:1])=[N:2]/C1NO1.F[C:3](Cl)=[C:4]1NN1
product: F[C@@:3](Cl)([N:2](C=[CH2:1])[C@H]1NO1)[CH:4]1NN1
bonds: broken C1–H5; formed N2–C3, H5–C4
reaction energy: -38.9 ± 0.8 kcal/mol
barrier: 43.8 ± 0.8 kcal/mol

reactant: C(/[CH3:1])=[N:2]/C1NO1.F[C:3](Cl)=[C:4]1NN1
product: F[C@H:3](Cl)[C:4]1([N:2](C=[CH2:1])[C@H]2NO2)NN1
bonds: broken C1–H5; formed N2–C4, H5–C3
reaction energy: -39.0 ± 0.8 kcal/mol
barrier: 46.5 ± 0.9 kcal/mol